Calculated reaction energies (electronic energies, gas phase; products apart; from a machine-learned potential, ±0.03 eV)

CC/C(CON)=C(/N)S
1. CC/C(CON)=C(/[NH3+])[S-]; energy change 0.61 eV
2. C=C(CC)C(=N)S.NO; energy change 0.45 eV
3. CCC(CON)C(N)=S; energy change -0.64 eV
4. CCC(=C=N)CON.S; energy change 1.22 eV
CC#CC(C)(F)/C(C)=C/O
1. C=C(C#CC)/C(C)=C/O.F; energy change 0.33 eV
2. C/C=C1\[C@](C)(F)[C@@]1(C)C=O; energy change -0.11 eV
3. C/C=C1/[C@@](C)(C=O)[C@@]1(C)F; energy change -0.14 eV
4. C=C=C=C(C)/C(C)=C/O.F; energy change 0.70 eV
5. C=C=C1[C@](C)(F)[C@@]1(C)CO; energy change 0.93 eV
6. CC#C[C@](C)(F)[C@@H](C)C=O; energy change -0.35 eV
7. CC#C[C@](C)(F)[C@H](C)C=O; energy change -0.31 eV
8. CC#CO.CC=C=C(C)F; energy change 2.14 eV
C=CC#CC(C)(S)CC
1. CC=C=C1SC1(C)CC; energy change 0.03 eV
2. C=C.C=CC=C=C(C)S; energy change 1.06 eV
3. C=C/C=C1/SC1(C)CC; energy change -0.60 eV
4. CC=C=C1[C@H](C)[C@@]1(C)S; energy change 0.62 eV